Computed activation energies (gas phase, no zero-point energy; relative to separate molecules)

{
  "reactant": "C#CCCS.FB(F)F",
  "reactions_kcal_mol": [
    {
      "product": "C#CCCSB(F)F.F",
      "barrier": 30.6,
      "error": 0.6
    }
  ]
}


{
  "reactant": "FB(F)F.NC(=O)CS",
  "reactions_kcal_mol": [
    {
      "product": "[NH2+]=C(O)CS[B-](F)(F)F",
      "barrier": 5.0,
      "error": 0.6,
      "type": "addition"
    },
    {
      "product": "F.NC(=O)CSB(F)F",
      "barrier": 33.6,
      "error": 0.6
    },
    {
      "product": "FBF.NC(=O)CSF",
      "barrier": 76.4,
      "error": 0.7
    }
  ]
}


{
  "reactant": "FB(F)F.SCOc1ccccc1",
  "reactions_kcal_mol": [
    {
      "product": "FB(F)S.FCOc1ccccc1",
      "barrier": 43.2,
      "error": 0.9
    }
  ]
}


{
  "reactant": "CS.FB(F)F",
  "reactions_kcal_mol": [
    {
      "product": "CSB(F)F.F",
      "barrier": 29.8,
      "error": 0.4
    },
    {
      "product": "F.FB(F)CS",
      "barrier": 62.7,
      "error": 0.4
    },
    {
      "product": "CSF.FBF",
      "barrier": 71.3,
      "error": 0.5
    },
    {
      "product": "CF.FB(F)S",
      "barrier": 72.1,
      "error": 0.5
    },
    {
      "product": "CB(F)F.FS",
      "barrier": 75.1,
      "error": 0.4
    }
  ]
}


{
  "reactant": "C1=CCC=C1.CS(=O)CS",
  "reactions_kcal_mol": [
    {
      "product": "CS(=O)CSC1C=CCC1",
      "barrier": 39.9,
      "error": 0.9,
      "type": "addition"
    },
    {
      "product": "C[S+]([CH-]S)OC1CC=CC1",
      "barrier": 57.0,
      "error": 0.7,
      "type": "addition"
    },
    {
      "product": "[CH2-][S+](CS)OC1C=CCC1",
      "barrier": 59.2,
      "error": 0.7,
      "type": "addition"
    },
    {
      "product": "[CH2-][S+](CS)OC1CC=CC1",
      "barrier": 63.6,
      "error": 0.7,
      "type": "addition"
    }
  ]
}


{
  "reactant": "C1=CCC=C1.NC(=O)CS",
  "reactions_kcal_mol": [
    {
      "product": "C1=CCC=C1.N=C(O)CS",
      "barrier": 27.5,
      "error": 0.7
    },
    {
      "product": "NC(=O)CSC1C=CCC1",
      "barrier": 28.1,
      "error": 0.7,
      "type": "addition"
    },
    {
      "product": "N[C@@]1(CS)O[C@@H]2C=C[C@H]1C2",
      "barrier": 35.7,
      "error": 0.7,
      "type": "[4+2] cycloaddition"
    },
    {
      "product": "NC(=O)[C@@H](S)[C@H]1C=CCC1",
      "barrier": 42.6,
      "error": 0.7,
      "type": "addition"
    },
    {
      "product": "O=C(CS)NC1C=CCC1",
      "barrier": 49.1,
      "error": 0.7,
      "type": "addition"
    },
    {
      "product": "NC(=O)[C@@H](S)[C@@H]1C=CCC1",
      "barrier": 50.3,
      "error": 0.7,
      "type": "addition"
    },
    {
      "product": "N[C@@](O)(CS)[C@H]1C=C=CC1",
      "barrier": 95.5,
      "error": 0.8,
      "type": "addition"
    }
  ]
}


{
  "reactant": "C1=CCC=C1.OB(O)CS",
  "reactions_kcal_mol": [
    {
      "product": "OB(O)CSC1C=CCC1",
      "barrier": 32.8,
      "error": 0.7,
      "type": "addition"
    },
    {
      "product": "OB(O)CSC1CC=CC1",
      "barrier": 45.5,
      "error": 0.7,
      "type": "addition"
    },
    {
      "product": "OB(O)[C@@H](S)[C@@H]1C=CCC1",
      "barrier": 46.7,
      "error": 2.1,
      "type": "addition"
    },
    {
      "product": "OB(CS)OC1C=CCC1",
      "barrier": 49.2,
      "error": 0.7,
      "type": "addition"
    },
    {
      "product": "OB(CS)OC1CC=CC1",
      "barrier": 58.7,
      "error": 0.7,
      "type": "addition"
    }
  ]
}


{
  "reactant": "C1=CCC=C1.SCCc1ccccc1",
  "reactions_kcal_mol": [
    {
      "product": "SCCC1=C[C@@H]2C=C[C@H]1[C@@H]1C=CC[C@H]21",
      "barrier": 35.2,
      "error": 1.1,
      "type": "[4+2] cycloaddition"
    }
  ]
}